Easiest reactions found, calculated (gas phase, electronic energies; products apart; closed-shell steps only; machine-learned potential)

reactant: C=C(C)C(C)(CC)NOC
product: CC[C@]1(C)[C@@H](C)CN1OC
reaction energy: +9 ± 3 kJ/mol
barrier: 298 ± 3 kJ/mol

reactant: C=C(C)C(C)(CC)NOC
product: C=C(C)C(C)(NCC)OC
reaction energy: -118 ± 3 kJ/mol
barrier: 325 ± 3 kJ/mol

* * *

reactant: CC1C/C(=N/N)CC(C)(C)S1
product: CC1C/C(=[NH+]/[NH-])CC(C)(C)S1
reaction energy: +93 ± 3 kJ/mol
barrier: 281 ± 3 kJ/mol

reactant: CC1C/C(=N/N)CC(C)(C)S1
product: CC(C)=C/C(CC(C)S)=N\N
reaction energy: +73 ± 3 kJ/mol
barrier: 319 ± 9 kJ/mol

reactant: CC1C/C(=N/N)CC(C)(C)S1
product: CC(C=C=NN)SC(C)(C)C
reaction energy: +161 ± 3 kJ/mol
barrier: 514 ± 3 kJ/mol

* * *

reactant: C=C(C)CNNC
product: CNN1CC(C)C1
reaction energy: +21 ± 2 kJ/mol
barrier: 288 ± 2 kJ/mol

reactant: C=C(C)CNNC
product: C=C(C)CN.C=N
reaction energy: -21 ± 2 kJ/mol
barrier: 295 ± 2 kJ/mol

* * *

reactant: C=CC(N)CC=C=O
product: N[C@H]1C[C@H]2C(=O)C[C@@H]12
reaction energy: +8 ± 2 kJ/mol
barrier: 127 ± 2 kJ/mol

reactant: C=CC(N)CC=C=O
product: C=CC1CC=C(O)N1
reaction energy: -39 ± 2 kJ/mol
barrier: 149 ± 2 kJ/mol

reactant: C=CC(N)CC=C=O
product: C=CC(=O)C/C=C/N
reaction energy: -35 ± 2 kJ/mol
barrier: 191 ± 2 kJ/mol

reactant: C=CC(N)CC=C=O
product: C=CC1CCC(=O)N1
reaction energy: -152 ± 2 kJ/mol
barrier: 197 ± 2 kJ/mol

reactant: C=CC(N)CC=C=O
product: C/C=C/N.C=C=C=O
reaction energy: +153 ± 2 kJ/mol
barrier: 242 ± 2 kJ/mol

reactant: C=CC(N)CC=C=O
product: C[C@H]1[C@@H](N)[C@@H]1C=C=O
reaction energy: +20 ± 2 kJ/mol
barrier: 312 ± 9 kJ/mol